Easiest reactions found, calculated (gas phase, no zero-point energy; relative to separate molecules; closed-shell steps only)

product, barrier, reaction energy (kcal/mol)

**NN1CCCC1=O**
[NH3+]N1[CH-]CCC1=O	77.9 ± 0.5	77.1 ± 0.5  ([1,3] hydrogen shift)
NN1CCC=C1O	79.3 ± 0.5	24.5 ± 0.5  ([1,3] hydrogen shift)
N[NH+]1CCC=C1[O-]	81.3 ± 0.5	38.2 ± 0.5  (hydrogen shift)
N/N=C/CCC=O	90.2 ± 0.5	25.8 ± 0.5
N=NCCC[C]O	102.8 ± 0.5	83.5 ± 0.5

---

**Cc1csnc1F.OCC(Cl)=C=S**
CC1=C(F)N2S[C@@H]1[C@@](Cl)(CO)C2=S	43.8 ± 2.2	7.4 ± 0.9  ([4+2] cycloaddition)
CC1(C(=S)/C(Cl)=C/O)CSN=C1F	46.2 ± 0.9	-15.8 ± 0.9  (addition)